Calculated reactions, lowest barriers found (gas phase, no zero-point energy; products apart; from a machine-learned potential, ±0.03 eV)

From C=C=C(C)N(C)C(F)Br
1. C=C1[C@@H](F)N(C)[C@@]1(C)Br; Ea = 2.12 eV, ΔE -0.52 eV
2. C=NC(F)Br.CC#CC; Ea = 2.27 eV, ΔE 0.81 eV
3. C/N=C(/F)Br.CC#CC; Ea = 2.49 eV, ΔE 0.55 eV